Calculated relative energies of isomers, eV (gas phase, electronic energies; best shapes found; machine-learned potential, ±0.03 eV)

CC1=C(N)CC(=O)C1 < CC1=CC(=O)CC1N < CC1=CC(O)CC1=N < CC1=C(N)CC(O)=C1 < CC1=CC(O)C=C1N < C=C(N)/C(C)=C\C=O < C/C(N)=C(/C)C=C=O
0.00, 0.03, 0.38, 0.56, 0.67, 0.94, 0.96

---

O=C(F)C#COC1=CCN=C1 < O=C(F)C#COC1=CN=CC1 < O=C(F)C#COC1C=CN=C1 < O=C1C(F)=C1OC1=CN=CC1 < FC1=C=C2O[C@@]23CC=N[C@H]3O1
0.00, 0.14, 0.32, 0.87, 2.29

---

N#CC(=O)N=C1C=C1 < N#CC(=O)NC1=C=C1 < N#CC1=NC2=CC2O1 < N#C/C(O)=N/C1=C=C1
0.00, 0.79, 1.18, 1.27

---

NC1=NNC(O)(F)C1=O < N/N=C(/N)C(=O)C(=O)F < N=C1NNC(O)(F)C1=O < N=NC(N)C(=O)C(=O)F < NC1=[NH+]NC([O-])(F)C1=O < N=N/C(N)=C1/OC1(O)F
0.00, 0.32, 0.41, 0.79, 1.49, 2.53